[1,5] hydrogen shift, calculated barrier and reaction energy (electronic energies, gas phase; closed-shell steps only; ±0.6 kcal/mol)

(barrier, reaction energy; kcal/mol)
- C/C(=C/C=O)CCN → C=C(/C=C\O)CCN: 63.0, 9.4
- C1=C2CCCC2=NCC1 → C1=NC2=C(CC1)CCC2: 46.2, 0.9
- C=C(Br)C1=CCN=C1 → C=C(Br)c1cc[nH]c1: 35.6, -15.2
- PCc1ccc(Cl)cc1 → PC=C1C=CC(Cl)C=C1: 99.8, 27.0
- N=C=C(C=O)C(S)S[SiH3] → N#C/C(=C\O)C(S)S[SiH3]: 25.1, -18.5
- N#CC#CC1CN1 → N=C=C=C=C1CN1: 99.3, 40.7